Calculated reactions, lowest barriers found (gas phase, no zero-point energy; reactants and products apart; closed-shell steps only; machine-learned potential, ±2 kJ/mol)

From CC1CCC(C=O)=N1

| product | barrier (kJ/mol) | reaction energy (kJ/mol) |
|---|---|---|
| CC1CC[C]N1.[C-]#[O+] | 273 | +155 |
| CC1=[NH+]/C(=C/[O-])CC1 | 277 | +98 |
| CC1=N/C(=C\O)CC1 | 354 | +4 |
| C=C(C=O)N=C(C)C | 378 | +60 |

From B/C=C(/Br)NO.CC1(Cl)C=CO1

| product | barrier (kJ/mol) | reaction energy (kJ/mol) |
|---|---|---|
| C[C@]1(Cl)C[C@@H](B/C=C(/Br)NO)O1 | 26 | -182 |

From C#CCC1(C)COCN=C1S

| product | barrier (kJ/mol) | reaction energy (kJ/mol) |
|---|---|---|
| C#CCC1(C)COCNC1=S | 126 | -29 |
| C=C=CN1COCC(C)=C1S | 191 | +45 |
| C=C1CC2(C)COCN=C2S1 | 243 | -142 |
| C#CC/C(C)=C(/S)N=C.C=O | 252 | +163 |
| C=C1COCN=C1S.C=C=C | 254 | +106 |

From CCOC(N)(O)OC

| product | barrier (kJ/mol) | reaction energy (kJ/mol) |
|---|---|---|
| CCO.COC(N)=O | 133 | -33 |
| CCOC(N)=O.CO | 136 | -33 |
| CCOC(=O)OC.N | 159 | -37 |
| CCOC(=N)OC.O | 188 | +33 |
| CCOC(=N)O.CO | 202 | +42 |
| CCO.COC(=N)O | 204 | +41 |